Calculated barriers for different R in [R]CN=C=O with cyanide (substitution at carbon) (electronic energies, gas phase; relative to the pair in contact; products in contact; lowest routes found; machine-learned potential, ±0.6 kcal/mol)

R = dimethylphosphino: CP(C)CN=C=O.[C-]#N → CP(C)CC#N.N#C[O-]

| R | barrier (kcal/mol) | reaction energy (kcal/mol) |
|---|---|---|
| tert-butyl | 33.5 | -26.1 |
| methoxy | 23.4 | -19.3 |
| dimethylphosphino | 26.4 | -28.4 |
| 2-thienyl | 27.9 | -23.9 |
| H | 20.6 | -27.9 |